Computed reactions, easiest found (electronic energies, gas phase; products apart)

reaction, reaction energy, barrier (eV)
C=C=N[C@](C)(Br)[C@@H]1CN1C -> C=C(Br)C1CN1C.CC#N | -0.20 ± 0.03 | 1.92 ± 0.03
C=C=N[C@](C)(Br)[C@@H]1CN1C -> C/C(Br)=C1\CN1C.CC#N | 0.09 ± 0.03 | 2.15 ± 0.03
C=C=N[C@](C)(Br)[C@@H]1CN1C -> C=C=N[C@](C)(Br)[C@H](C)N=C | -0.64 ± 0.03 | 2.98 ± 0.09
C/C=C(F)/N=C/F -> C[C@H]1C(F)=N[C@@H]1F | 0.23 ± 0.02 | 1.54 ± 0.02
C/C=C(F)/N=C/F -> C=C/C(F)=N/CF | 0.04 ± 0.02 | 3.69 ± 0.02
C/C=C(F)/N=C/F -> C[C@H](F)[C@@]1(F)C=N1 | 1.05 ± 0.02 | 3.81 ± 0.02
C=NN1CC1(O)C(C)=O -> C=[NH+][N-]CC(=O)C(C)=O | 0.01 ± 0.03 | 0.71 ± 0.03
C=NN1CC1(O)C(C)=O -> CC1=C(O)CN=NCO1 | 0.05 ± 0.03 | 1.39 ± 0.03
C=NN1CC1(O)C(C)=O -> C=C1OCNN2CC12O | 0.43 ± 0.03 | 2.20 ± 0.03